Computed reactions and barriers (electronic energies, gas phase; reactants and products apart; ±0.6 kcal/mol)

reactant: N=[CH:1][O:2]C(F)(F)F.N[NH2:3]
product: FC(F)(F)[OH:2].N=[CH:1][NH:3]N
bonds: broken C1–O2, N3–H4; formed C1–N3, O2–H4
reaction energy: -15.0 kcal/mol
barrier: 23.3 kcal/mol

reactant: FC(F)(F)O[CH:1]=[NH:2].NN
product: FC(F)(F)O[C:1]#[N:2].NN.[H:3][H:4]
bonds: broken C1–H3, N2–H4; formed H3–H4
reaction energy: 39.9 kcal/mol
barrier: 67.3 kcal/mol

* * *

reactant: CC(C)[CH:1]=[NH:2].N[NH2:3]
product: CC(C)[CH:1]([NH2:2])[NH:3]N
bonds: broken N3–H4; formed C1–N3, N2–H4
reaction energy: -18.5 kcal/mol
barrier: 38.4 kcal/mol